[1,2] hydrogen shift, calculated (gas phase, no zero-point energy; closed-shell steps only; machine-learned potential)

barrier, reaction energy in kcal/mol
CC(C)C1=NN(C)C(Br)=CC1 | CC(C)C1=CCC(Br)=[N+](C)[N-]1 | 74.7 ± 0.8 | 16.2 ± 0.8
CO[C@@H](N)C(C)(C)[C@@H](C)O | [CH2-][OH+][C@@H](N)C(C)(C)[C@@H](C)O | 92.1 ± 0.7 | 80.8 ± 0.7
O=C(O)CC(Cl)NO | O=C(O)CC(Cl)[NH2+][O-] | 54.5 ± 0.6 | 21.8 ± 0.6
C[C@@H]1CCC[C@]12C=NCO2 | C[C@@H]1CCC[C@]12[CH-][NH+]=CO2 | 73.1 ± 0.7 | 41.5 ± 0.7
C1CC(C2CN=NN2)C1 | C1CC(C2CN=[NH+][N-]2)C1 | 63.8 ± 0.6 | 15.8 ± 0.6
COC(=O)N1CCN=N1 | COC(=O)N1CC=[NH+][N-]1 | 70.7 ± 0.6 | 30.6 ± 0.6
C=C1C=NNC1(C)C | C=C1[CH-][NH+]=NC1(C)C | 63.3 ± 0.6 | 18.6 ± 0.6
FCC1CN=NN1 | FCC1C=[NH+][N-]N1 | 72.4 ± 0.5 | 31.7 ± 0.5
C[C@@H]1CCC[C@]12C=NCO2 | C[C@@H]1CCC[C@]12[C]NCO2 | 77.2 ± 0.7 | 32.8 ± 0.7
c1ccc(C2CN=NN2)cc1 | c1ccc(C2CN=[NH+][N-]2)cc1 | 64.3 ± 0.8 | 16.6 ± 0.8
COC(Br)/C(O)=C\S | COC(Br)C(=[OH+])C[S-] | 47.4 ± 0.6 | 46.6 ± 2.1
CC(C)(C)C1CN=NN1 | CC(C)(C)C1C=[NH+][N-]N1 | 71.6 ± 0.6 | 32.6 ± 0.6